Isomers, calculated energies in kJ/mol (gas phase, no zero-point energy; best shapes found)

isomer,energy
CC[C@@H](F)[C@H]1BOC=N1,0
CC[C@@H](F)[C@@H]1BOC=N1,2 ± 3
CCC(F)C1=NC=[O+][BH2-]1,98 ± 3
C[C@@H]1[C@H](F)[C@@]12[BH2-][OH+]C=N2,274 ± 3

isomer,energy
C#CCN(C(=O)O)c1ccc(C(F)(F)F)cc1,0
C=C=CC1C=C(C(F)(F)F)C=C/C1=N\C(=O)O,95 ± 5
OC1OC=C=CN1c1ccc(C(F)(F)F)cc1,182 ± 5

isomer,energy
CC1(O)CN(C(F)F)C(=O)O1,0
CC(=O)CN(C(=O)O)C(F)F,11 ± 3
C=C(O)CN(C(=O)O)C(F)F,61 ± 3
C/C(O)=C\N(C(=O)O)C(F)F,62 ± 3

isomer,energy
Cc1ccc(NC(=O)O)cc1,0
CC1=CC/C(=N\C(=O)O)C=C1,133 ± 3
CC1=CC/C(=N/C(=O)O)C=C1,138 ± 3

isomer,energy
O=C1CC=C2SC(=O)N12,0
O=C=NC(=O)CC=C=S,35 ± 3
O=C1SC2=CC=C(O)N12,57 ± 3
O=C=CCC1=NC(=O)S1,99 ± 3
O=C/C=C\C1=NC(=O)S1,101 ± 3
O=C=NC(=S)C1CC1=O,125 ± 3

isomer,energy
CCC(=O)OCC(C)C,0
COC(=O)CCC(C)C,14 ± 2
CO[C@@]1(C)C[C@H](C)CO1,80 ± 2
C=C(OC)OCC(C)C,155 ± 2